Loss of hydrogen, calculated (electronic energies, gas phase; products apart; closed-shell steps only; from a machine-learned potential, ±0.5 kcal/mol)

(reaction energy; kcal/mol)
SC[SiH2]Cl → Cl[SiH]1CS1.[H][H]: 18
N=NCCCCCN → N#[N+][CH-]CCCCN.[H][H]: 30
C/C=C(/[SiH3])S → C=CC([SiH3])=S.[H][H]: 37
CCCN1BOCS1 → C1CB2OCSN2C1.[H][H]: 17
CC(=S)C1(F)CN=NC1 → CC(=S)C1(F)C=NN=C1.[H][H]: 41
CC(N)P(C)F → CC(=N)P(C)F.[H][H]: 28